Computed reactions, easiest found (electronic energies, gas phase; reactants and products apart; closed-shell steps only; machine-learned potential, ±0.7 kcal/mol)

{"reactant": "CSSC(=S)C(C)Cl", "reactions_kcal_mol": [{"product": "C=S.CC(Cl)C(=S)S", "barrier": 45.0, "reaction_energy": 32.4}, {"product": "C=CC(=S)SSC.Cl", "barrier": 57.2, "reaction_energy": 18.0, "type": "loss of hydrogen chloride"}, {"product": "CSS/C(S)=C(/C)Cl", "barrier": 59.8, "reaction_energy": 5.8, "type": "[1,3] hydrogen shift"}]}

* * *

{"reactant": "C=C(N)N(C)C1CN1", "reactions_kcal_mol": [{"product": "C/N=C(/C)N.C1=NC1", "barrier": 35.2, "reaction_energy": 18.3}, {"product": "C/N=C(\\N)CCC=N", "barrier": 43.3, "reaction_energy": -32.5}, {"product": "C=C(N)N(C)/C=[NH+]\\[CH2-]", "barrier": 53.8, "reaction_energy": 20.2, "type": "ring opening"}, {"product": "CC(=N)N(C)C1CN1", "barrier": 54.0, "reaction_energy": -9.6, "type": "[1,3] hydrogen shift"}]}

* * *

{"reactant": "C=P.FC(F)(F)c1ccccc1", "reactions_kcal_mol": [{"product": "FC(F)(F)C1=C[C@@H]2C=C[C@H]1CP2", "barrier": 18.1, "reaction_energy": -9.1, "type": "[4+2] cycloaddition"}, {"product": "FC(F)(F)[C@]12C=C[C@H](C=C1)PC2", "barrier": 18.5, "reaction_energy": -8.9, "type": "[4+2] cycloaddition"}, {"product": "FC(F)(F)C1=C[C@@H]2C=C[C@H]1PC2", "barrier": 18.7, "reaction_energy": -8.4, "type": "[4+2] cycloaddition"}, {"product": "C=PC1C=C(C(F)(F)F)C=CC1", "barrier": 44.3, "reaction_energy": 6.1, "type": "addition"}, {"product": "C=PC1(C(F)(F)F)C=CCC=C1", "barrier": 47.1, "reaction_energy": 7.7, "type": "addition"}]}

* * *

{"reactant": "COC(=O)CC(=O)/N=C\\CCO", "reactions_kcal_mol": [{"product": "C=CO.C=NC(=O)CC(=O)OC", "barrier": 56.6, "reaction_energy": 24.9}, {"product": "COC(=O)CC(=O)NC1CCO1", "barrier": 61.0, "reaction_energy": -1.9}, {"product": "CO/C(O)=C/C(=O)/N=C\\CCO", "barrier": 67.5, "reaction_energy": 8.9, "type": "[1,3] hydrogen shift"}, {"product": "C/C=N\\C(=O)CC(=O)OC.C=O", "barrier": 90.4, "reaction_energy": 18.0, "type": "loss of formaldehyde"}]}

* * *

{"reactant": "C=CC(=C)C.C=Cc1ccccc1", "reactions_kcal_mol": [{"product": "C=C(C)[C@@H]1CC=C2C=CC=C[C@@H]2C1", "barrier": 31.9, "reaction_energy": -10.9, "type": "[4+2] cycloaddition"}, {"product": "C=C[C@@]12C=CC=C[C@@H]1CC=C(C)C2", "barrier": 34.5, "reaction_energy": -5.5, "type": "[4+2] cycloaddition"}]}

* * *

{"reactant": "CC(=O)/N=C\\C1CO1", "reactions_kcal_mol": [{"product": "C/C(O)=N/C=C1\\CO1", "barrier": 39.9, "reaction_energy": 15.4, "type": "[1,5] hydrogen shift"}]}